Isomers by computed energy, kcal/mol (electronic energies, gas phase; best shapes found; ±0.6 kcal/mol)

CCC1C(=O)CC=C1N  0
CCC1C(=N)CCC1=O  0
CCC1=C(O)CC=C1N  10
CCC1C(N)=CC=C1O  13
CC/C=C(N)/C=C\C=O  21
CC/C=C(N)\C=C/C=O  23
CC[C@@H]1C(=N)[C@@H]2C[C@]12O  42

NCP(Cl)C(=S)NN  0
NNC(=S)PC(N)Cl  18
N/N=C(/S)PC(N)Cl  31

C[C@@]1(O)[SiH2]/C(=N/N)C[C@@H]1O  0
C[C@@]1(O)[SiH2]/C(=N/N)C[C@H]1O  2
C/C(=N/N)[SiH2]C(C)(O)C=O  5
C=C(NN)[SiH2]C(C)(O)C=O  11
C=C(N=N)[SiH2]C(C)(O)CO  18

N[C@@]1(O[C@H](S)Cl)CON=CS1  0
N=C(CO/N=C\S)OC(S)Cl  1
N[C@@]1(O[C@H](S)Cl)CON[C]S1  26

C=Cc1occc1C  0
C=c1cco/c1=C\C  12
CC1CC2=C1OC=C2  32
C/C=C1/C/C1=C/C=O  44

CC1(C)CNC(C)(C)C1N  0
CCC(C)(N)C(N)=C(C)C  9
CC(C)=C(N)C(C)(C)CN  13